[4+2] cycloaddition: 10 computed examples (gas phase, no zero-point energy; relative to separate molecules; machine-learned potential)

(reaction energy, barrier; kJ/mol)
CC#C/C=C\C=O.c1ccncc1 → CC1=C=C[C@@H](C=O)[C@@H]2C=NC=C[C@H]12: +78 ± 4, 182 ± 4
C#[N+][O-].NCc1ccc(Cl)cc1 → NC[C@]12C=C[C@](Cl)(C=C1)C=[N+]2[O-]: +35 ± 4, 171 ± 4
C=CO.CS/C=C/C=O → CS[C@@H]1C=CO[C@H](O)C1: -117 ± 3, 101 ± 3
Nc1ccccc1.O=C/C=C\F → N[C@]12C=C[C@H](C=C1)[C@@H](C=O)[C@H]2F: +18 ± 4, 149 ± 4
C=C/C=C/OC.O=C/C=C\Br → CO[C@@H]1C=CC[C@H](Br)[C@@H]1C=O: -161 ± 3, 68 ± 3
C=CC(=C)C.N#C/C=C\C=O → C=C(C)[C@@H]1COC=C[C@H]1C#N: -106 ± 3, 114 ± 3
O=C/C=C\Br.c1ccoc1 → O=C[C@@H]1[C@H](Br)[C@@H]2C=C[C@H]1O2: -51 ± 3, 88 ± 3
C=CN(C)C.NCOc1ccccc1 → CN(C)[C@@H]1C[C@H]2C=C[C@@H]1C(OCN)=C2: +25 ± 4, 158 ± 4
O=C/C=C/c1ccco1.c1c[nH]cn1 → O=C[C@@H]1[C@@H](c2ccco2)[C@H]2N=C[C@@H]1N2: +17 ± 4, 123 ± 4
C=CC(=C)C.CO/C=C\C=O → CO[C@@H]1CC(C)=CC[C@@H]1C=O: -164 ± 2, 114 ± 2